Computed reactions, easiest found (gas phase, no zero-point energy; relative to separate molecules; closed-shell steps only)

Start: BrC1CO1.C#N
  N#CC(Br)CO   barrier 2.54 ± 0.02 eV, reaction energy -1.69 ± 0.02 eV

Start: C=CC(=C)OC.NC(=O)C1CO1
  CO/C(C)=C/CC1(C(N)=O)CO1   barrier 2.34 ± 0.04 eV, reaction energy -1.17 ± 0.04 eV  (addition)
  C=CC(C)(OC)O/C(N)=C1\CO1   barrier 2.41 ± 0.04 eV, reaction energy 1.20 ± 0.04 eV  (addition)
  CO/C(C)=C\CC1(C(N)=O)CO1   barrier 2.99 ± 0.04 eV, reaction energy -1.08 ± 0.04 eV  (addition)
  C=C(CCNC(=O)C1CO1)OC   barrier 3.11 ± 0.04 eV, reaction energy -0.81 ± 0.04 eV  (addition)

Start: CC(C)C1CO1.c1ccoc1
  CC(C)C(O)Cc1ccco1   barrier 2.49 ± 0.09 eV, reaction energy -1.75 ± 0.02 eV
  CC(C)[C@@H]1O[C@H]1[C@H]1C=CCO1   barrier 2.71 ± 0.02 eV, reaction energy -0.29 ± 0.02 eV  (addition)
  CC(C)[C@@]1([C@H]2C=CCO2)CO1   barrier 2.81 ± 0.02 eV, reaction energy -0.23 ± 0.02 eV  (addition)
  C[C@@H](C[C@H]1C=CCO1)[C@H]1CO1   barrier 3.17 ± 0.02 eV, reaction energy -0.13 ± 0.02 eV  (addition)